[1,2] shift of a group, calculated (electronic energies, gas phase; closed-shell steps only; machine-learned potential)

barrier in kcal/mol
- C[SiH2]C(C)(P)Cl → C[SiH2]C(C)=[PH2]Cl: 47.2 ± 0.4
- N=C(C[N+](=O)[O-])OCc1ccc(N)cc1 → N=C(CON=O)OCc1ccc(N)cc1: 66.8 ± 1.1
- CC(C)(C)COC(=N)C[N+](=O)[O-] → CC(C)(C)COC(=N)CON=O: 68.5 ± 0.8
- N#Cc1ccc(COC(=N)C[N+](=O)[O-])cc1 → N#Cc1ccc(COC(=N)CON=O)cc1: 67.5 ± 1.1
- OCS → [CH2-][SH+]O: 80.7 ± 0.4
- FC(Br)(N=S)C1C=C1 → F/C(C1C=C1)=[N+](\[S-])Br: 24.4 ± 2.1
- CC(C)N1OCC1C → CC(C)[N+]1([O-])CC1C: 51.4 ± 2.1
- COC(=N)C[N+](=O)[O-] → COC(=N)CON=O: 69.4 ± 0.6
- O=[N+]([O-])C(O)S → O=NOC(O)S: 51.1 ± 0.5
- N=C(C[N+](=O)[O-])OCCl → N=C(CON=O)OCCl: 67.0 ± 0.7
- ClC1(Cl)BOCCO1 → Cl[BH-]1OCC[O+]=C1Cl: 7.1 ± 0.6
- CC(=N)OC[N+](=O)[O-] → CC(=N)OCON=O: 60.5 ± 0.6